Lowest calculated barriers found (gas phase, electronic energies; reactants and products apart)

Reactions of CO[N+]12C=C1[CH-]2.FC1=C(N2OO2)C=CO1
1. CO[N+]12[C-]3C1C1(F)OC=CC1(N1OO1)C32; activation energy 1 ± 1 kcal/mol, reaction energy -65 ± 1 kcal/mol


Reactions of C#CC(C=S)CC
1. CCc1ccsc1; activation energy 36 ± 1 kcal/mol, reaction energy -54 ± 1 kcal/mol
2. CCC1=C=CSC1; activation energy 42 ± 1 kcal/mol, reaction energy 18 ± 1 kcal/mol
3. C#C/C=C/S.C=C; activation energy 46 ± 1 kcal/mol, reaction energy 24 ± 1 kcal/mol
4. C=C.C=C=CC=S; activation energy 54 ± 1 kcal/mol, reaction energy 20 ± 1 kcal/mol
5. CCC1C=C=CS1; activation energy 55 ± 1 kcal/mol, reaction energy 22 ± 2 kcal/mol
6. C#C/C(=C/S)CC; activation energy 58 ± 1 kcal/mol, reaction energy -4 ± 1 kcal/mol